Isomers, calculated energies in kJ/mol (gas phase, no zero-point energy; best shapes found; from a machine-learned potential)

| isomer | energy |
|---|---|
| C/C(CO)=C1\CCOC1 | 0 |
| C=C/C(CO)=C(\C)CO | 30 ± 2 |
| CC1(CO)CC=C1CO | 54 ± 2 |

| isomer | energy |
|---|---|
| C=CN1CC(C)(Cl)C1=C | 0 |
| C#CC(C)(Cl)C/N=C/C | 39 ± 3 |
| C=CN1CC(C)=C1CCl | 39 ± 3 |
| C#CN(C=C)CC(C)Cl | 79 ± 3 |

| isomer | energy |
|---|---|
| CC(C)=C(Cl)C(F)=S | 0 |
| C=C(C)C(Cl)C(F)=S | 12 ± 2 |
| CC1=C(Cl)C(F)(S)C1 | 34 ± 2 |
| C=C(C)[C@@]1(Cl)S[C@H]1F | 37 ± 2 |
| C=C(C)/C(Cl)=C(\F)S | 43 ± 2 |
| CC(=C=C(F)S)CCl | 97 ± 2 |

| isomer | energy |
|---|---|
| O=C/C=C/C(O)Br | 0 |
| O/C=C\C=C(/O)Br | 22 ± 2 |
| O/C=C\C=C(\O)Br | 26 ± 2 |
| O=CC[C@@H]1O[C@@H]1Br | 66 ± 2 |
| O[C@@H](Br)[C@H]1C=CO1 | 102 ± 2 |
| O/C=C\C=C/OBr | 172 ± 2 |

| isomer | energy |
|---|---|
| O=[N+]=C=CC1=C([O-])C(F)O1 | 0 |
| O=NC#CC(=O)/C(O)=C/F | 110 ± 9 |
| O=NC#C[C@@H]1O[C@@H](F)C1=O | 160 ± 9 |
| O=NC#CC1=C(O)C(F)O1 | 207 ± 9 |

| isomer | energy |
|---|---|
| NCC1NC(Cl)=NO1 | 0 |
| NC/C=N\C(Cl)=N/O | 50 ± 2 |
| NC[C@@H]1N[C@@]1(Cl)N=O | 153 ± 2 |

| isomer | energy |
|---|---|
| C=CC(O)CO | 0 |
| OC/C=C/CO | 14 ± 1 |
| OC[C@@H]1C[C@H]1O | 38 ± 1 |

| isomer | energy |
|---|---|
| C=C(S)C(C)(C)CC(C)=O | 0 |
| CC(C)=C(S)CC(C)C=O | 16 ± 3 |
| CC(C)C(=S)CC1(C)CO1 | 81 ± 3 |
| CC(C)=C(S)CC1(C)CO1 | 85 ± 3 |

| isomer | energy |
|---|---|
| CC([SiH2]P)[SiH]1CC1 | 0 |
| CC([SiH3])(P)[SiH]1CC1 | 45 ± 2 |
| C/C=[SiH]/C(C)([SiH3])P | 89 ± 2 |

| isomer | energy |
|---|---|
| CCC(F)(Cl)/C=C/N(O)[SiH3] | 0 |
| CC[C@@](F)(Cl)[C@@H]1[C@@H]([SiH3])N1O | 85 ± 3 |
| CCC(F)(Cl)C1C([SiH3])[NH+]1[O-] | 166 ± 3 |